Computed reactions, easiest found (gas phase, no zero-point energy; relative to separate molecules)

ClC1=C=NCN1.O=S1N=COO1

| product | barrier (kJ/mol) | reaction energy (kJ/mol) | kind |
|---|---|---|---|
| ClC12NCN=C1OS/N=C\OO2 | 98 ± 9 | -244 ± 4 |  |